Easiest reactions found, calculated (electronic energies, gas phase; reactants and products apart; closed-shell steps only; machine-learned potential)

reactant: C=C(N)CCCOC
product: COCCCC(C)=N
barrier: 63.5 ± 0.6 kcal/mol
reaction energy: -3.9 ± 0.6 kcal/mol

reactant: C=C(N)CCCOC
product: C=C(C)N.C=COC
barrier: 64.2 ± 2.1 kcal/mol
reaction energy: +18.7 ± 0.6 kcal/mol

reactant: C=C(N)CCCOC
product: [CH-]=C([NH3+])CCCOC
barrier: 75.0 ± 0.6 kcal/mol
reaction energy: +70.2 ± 0.6 kcal/mol

reactant: C=C(N)CCCOC
product: C/C=C(/N)CCCO
barrier: 87.0 ± 0.6 kcal/mol
reaction energy: -10.4 ± 0.6 kcal/mol

reactant: CCB(CC)N(C)C
product: C=C.CCBN(C)C
barrier: 60.0 ± 0.6 kcal/mol
reaction energy: +30.9 ± 0.6 kcal/mol

reactant: CCB(CC)N(C)C
product: C=[N+](C)[BH-](CC)CC
barrier: 61.9 ± 0.6 kcal/mol
reaction energy: +31.7 ± 0.6 kcal/mol

reactant: CCB(CC)N(C)C
product: CCC(C)BN(C)C
barrier: 78.2 ± 0.6 kcal/mol
reaction energy: +5.6 ± 0.6 kcal/mol

reactant: CCB(CC)N(C)C
product: CC.CCB1CN1C
barrier: 80.4 ± 0.6 kcal/mol
reaction energy: +43.0 ± 0.6 kcal/mol

reactant: N#CC=S.[SiH3]C1=C2CN12
product: [SiH3]C1=NCC12N=C2C=S
barrier: 3.9 ± 0.7 kcal/mol
reaction energy: -49.2 ± 0.6 kcal/mol

reactant: N#CC=S.[SiH3]C1=C2CN12
product: SC=C=N[SiH2]C1=C2CN21
barrier: 33.9 ± 0.7 kcal/mol
reaction energy: -26.2 ± 0.6 kcal/mol